Loss of ammonia, calculated (gas phase, no zero-point energy; products apart; closed-shell steps only; machine-learned potential, ±0.6 kcal/mol)

reaction energy, barrier in kcal/mol
C/N=C(\N)[C@H]1C[C@H]1NC → CN=C=C1CC1NC.N: +47.3, 86.0
CC#CN(N)C1=CC1 → C=C=C=NC1=CC1.N: -1.6, 65.3
CCC(=S)C/C=C\SN → CCC(=S)/C=C\C=S.N: +7.4, 38.7
C=C(F)C(N)(O)O → C=C(F)C(=O)O.N: -2.2, 35.9
CC(CN)/C(O)=C/CCF → C=C(C)/C(O)=C/CCF.N: +13.4, 71.1
N[C@H]1C[C@]2(CC=CO2)C(=O)N1 → N.O=C1N=CCC12CC=CO2: +26.9, 53.4
CS/C(C)=C(\C)C(N)O → CS/C(C)=C(\C)C=O.N: +3.6, 41.4
CC/C=C(\C)C(C)CN → C=C(C)/C(C)=C/CC.N: +10.0, 72.8
C/N=C(\O)N(C)N → C=N/C(O)=N/C.N: -5.8, 78.0
CC(=O)/C(F)=C(\O)C(C)(C)N → C=C(C)/C(O)=C(\F)C(C)=O.N: +15.1, 76.2